Loss of formaldehyde: 10 computed examples (gas phase, electronic energies; closed-shell steps only; ±2 kJ/mol)

(barrier; kJ/mol)
- COC[S+](C)CBr → C=O.C[S+](C)CBr: 268
- C=C(CCO)C(S)(CC)OC → C=O.CC/C(S)=C(/C)CCO: 197
- C=NCCC(C)(OC)C(C)=S → C=NCC/C(C)=C(/C)S.C=O: 177
- NCOCOCOO → C=O.NCOCOO: 309
- COC=C=C1OC1Cl → C#C[C@H]1O[C@H]1Cl.C=O: 215
- C=C(OC)C(C)(C#CC)OC → C=O.CC#C/C(C)=C(/C)OC: 217
- C=C(CN)C(Br)OC → C/C(=C/Br)CN.C=O: 234
- NCC(N)NCO → C=O.NCC(N)N: 170
- CCNO/C=C(\N)OCO → C=O.CCNOCC(N)=O: 99
- C=C(Br)C(O)(O)OC → C=O.CC(Br)=C(O)O: 198